Isomers by computed energy, eV (electronic energies, gas phase; best shapes found; machine-learned potential)

O[Si@]12CCC[C@@H]1CCS2 < C=C1CCC[Si]1(O)SC < C=C[Si](O)(SC)C(=C)C < C=C(CCC)[Si](=O)SC < C=CCCC[Si](=O)SC < CS[Si@]12CCC[C@@]1(C)O2
0.00, 0.19 ± 0.03, 0.82 ± 0.03, 1.27 ± 0.03, 1.32 ± 0.03, 1.52 ± 0.03

OCC1CNN=CO1 < NN/C=C\COC=O < C1NN[C@H]2OC[C@@H]1O2 < O=CC1CNNCO1 < CO/C=N/NCC=O < [CH]OC(CO)CN=N
0.00, 0.03 ± 0.02, 0.10 ± 0.02, 0.47 ± 0.02, 0.65 ± 0.02, 3.37 ± 0.02

N[SiH]1C=CSN1 < NN[SiH]1C=CS1 < C1=CSNN[SiH2]1 < N=N[SiH2]CC=S < N#S/C=C\[SiH2]N < [NH-]N[SiH]1CC=[S+]1 < N=[NH+][SiH2]/C=C\[S-]
0.00, 1.55 ± 0.02, 2.44 ± 0.02, 3.01 ± 0.02, 3.10 ± 0.02, 3.51 ± 0.09, 3.55 ± 0.02

CC(=O)C(C)(N)N < C=C(O)C(C)(N)N < [CH2-]C(N)([NH3+])C(C)=O
0.00, 0.48 ± 0.02, 2.54 ± 0.02

C[C@H](N)[C@H]1OC[C@H](N)NO1 < C=C(N)NO[C@H](O)[C@H](C)N < CO[C@@H](ONC=N)[C@H](C)N
0.00, 0.19 ± 0.03, 0.65 ± 0.03

CC(O)SCCl < OCCSCCl < C[CH-][S+](O)CCl
0.00, 0.16 ± 0.02, 2.04 ± 0.02

C/C=C1/CC(C)(Cl)C(=S)N1 ≈ C/C=C1\CC(C)(Cl)C(=S)N1 < CC#CCC(C)(Cl)C(N)=S < CC#CCC(C)(Cl)C(=N)S < C=C=C(C)S/C(N)=C(\C)Cl
0.00, 0.00, 1.22 ± 0.03, 1.78 ± 0.03, 1.96 ± 0.03

NC1=C([S-])[NH+]=[SiH]C1 < N=C1C[SiH-][NH+]=C1S < CC(=N)C(=[SH+])N=[SiH-]
0.00, 0.51 ± 0.02, 0.64 ± 0.02

O=CC(/N=C\Cl)C(=O)CO < O=C[C@H]1N2[C@@H](Cl)O[C@@]12CO < [O-]/C=C/[N+]1=C(CO)OC1Cl
0.00, 1.69 ± 0.03, 2.37 ± 0.03

N/N=C/C/C=C(\O)CS < CC(=C/NN)/C(O)=C/S < NN[C@H]1C[C@H]1[C@@]1(O)CS1 < NNC1C/C1=C(/O)CS
0.00, 0.10 ± 0.03, 0.77 ± 0.03, 1.38 ± 0.03